Computed reactions, easiest found (gas phase, no zero-point energy; reactants and products apart)

reaction, barrier, reaction energy (kJ/mol)
C/C=C(C)\C(Br)=C\N >> CC1=C(Br)[C@@H](N)[C@H]1C  155 ± 2  37 ± 2
C/C=C(C)\C(Br)=C\N >> C=C/C(C)=C(/Br)CN  180 ± 3  29 ± 2
COO.O=C(O)CC(=O)Cl >> COOC(O)(Cl)CC(=O)O  157 ± 3  -48 ± 3
COCCC(=O)Cl.CS >> COCCC(=O)SC.Cl  88 ± 3  -33 ± 3
COCCC(=O)Cl.CS >> COCCC(O)(Cl)SC  167 ± 3  -35 ± 3
COCCC(=O)Cl.CS >> CO.CSCCC(=O)Cl  291 ± 3  -27 ± 3
COCCC(=O)Cl.CS >> COCCC=O.CSCl  306 ± 9  60 ± 3
COCCC(=O)Cl.CS >> COCCC(O)(Cl)CS  358 ± 3  -55 ± 3
C=NC(C#CC)CS >> C=S.CC#C/C=N/C  189 ± 2  106 ± 2
C=NC(C#CC)CS >> C#N.CC=C=CCS  190 ± 2  15 ± 2
C=NC(C#CC)CS >> C=NC1C=C(C)SC1  245 ± 2  -131 ± 2
C=NC(C#CC)CS >> C=C=C1C(CS)N1C  275 ± 2  109 ± 2
C=NC(C#CC)CS >> C=NC1CS/C1=C/C  289 ± 2  -56 ± 2
C=NC(C#CC)CS >> CC1=CC(CS)=NC1  298 ± 2  -177 ± 2